Lowest calculated barriers found (electronic energies, gas phase; relative to separate molecules; products apart, ions in contact; closed-shell steps only; machine-learned potential)

product, barrier, reaction energy (kcal/mol)

C=C([C@H]1C[C@@H]1Cl)N(C)C
C=C(C/C=C/Cl)N(C)C	65.6 ± 2.1	-5.2 ± 0.6
C=C(/C=C(\C)Cl)N(C)C	67.1 ± 0.7	-10.2 ± 0.6
C=C(C1=CC1)N(C)C.Cl	78.4 ± 0.6	39.3 ± 0.6  (loss of hydrogen chloride)

---

C[C@H]1CS[C@@H]1Br.OC1(F)COO1
CC1C=[S+]C1.[O-]C(O)(F)COBr	31.1 ± 0.9	2.9 ± 0.8

---

C/C(=N\CCCl)C(C)O
C[C@H]1O[C@@]1(C)NCCCl	44.6 ± 0.6	16.8 ± 0.6
C=C/N=C(\C)C(C)O.Cl	62.1 ± 0.6	16.2 ± 0.6  (loss of hydrogen chloride)
C/C(O)=C(/C)NCCCl	70.0 ± 0.6	7.7 ± 0.6  ([1,3] hydrogen shift)
C=C/C(C)=N/CCCl.O	72.9 ± 0.6	16.2 ± 0.6  (loss of water)
C=NC(=C)C(C)O.CCl	81.5 ± 0.6	31.0 ± 0.6  (loss of chloromethane)
C/C=N\CCCl.CC=O	99.1 ± 0.6	21.6 ± 0.6  (loss of acetaldehyde)

---

C=C=NC(C)(C)C(C)=O
C=C(C)C(C)=O.CC#N	34.1 ± 0.7	-9.0 ± 0.6
C=C1OC(C)=NC1(C)C	50.0 ± 0.7	-22.9 ± 0.6
C#CN1C(C)(C)C1(C)O	51.8 ± 0.6	34.6 ± 0.6
C=C=O.C=CN=C(C)C	69.7 ± 0.7	19.9 ± 0.6  (loss of ketene)
C=C=NC(C)(C)C(=C)O	71.2 ± 0.6	11.4 ± 0.6  ([1,3] hydrogen shift)

---

C=C(C)C(=O)Br.C=COC(=O)Cl
C=C(CCCOC(=O)Cl)C(=O)Br	31.8 ± 2.2	-25.5 ± 0.8  (addition)
CC(CCC=O)(C(=O)Cl)C(=O)Br	32.6 ± 0.9	-26.7 ± 0.8
C=C(CC(C)OC(=O)Cl)C(=O)Br	36.0 ± 0.8	-27.2 ± 0.8  (addition)
CC(CC=O)(CC(=O)Cl)C(=O)Br	43.0 ± 0.9	-30.9 ± 0.8
C[C@]1(C(=O)Br)CC[C@@H]1OC(=O)Cl	56.5 ± 0.8	-24.8 ± 0.8  ([2+2] cycloaddition)

---

NC=C=COO.O=c1ooc(S)c1Cl
O=c1ooc([S-])c1Cl.[NH2+]=C/C=C\OO	-1.7 ± 1.0	-39.5 ± 1.0  (hydrogen transfer between molecules)

---

C=C(CCl)/N=C\F
FC1CC(CCl)=N1	49.9 ± 0.5	6.2 ± 0.5  (ring closure (ring of 4))
F.[C-]#[N+]C(=C)CCl	52.6 ± 0.5	17.6 ± 0.5  (loss of hydrogen fluoride)
FC/N=C1/CC1Cl	74.0 ± 2.1	26.3 ± 0.5
[CH]/N=C(/CF)CCl	77.4 ± 0.5	36.0 ± 0.5  ([1,4] shift of a group)
C#N.C=C(F)CCl	84.6 ± 0.5	11.4 ± 0.5  (loss of hydrogen cyanide)

---

COC(=N)C(C)(CN)N=O
C=N.CO/C(N)=C(\C)N=O	39.8 ± 0.7	21.7 ± 0.7
C/C(CN)=N/O.COC#N	43.1 ± 0.7	10.7 ± 0.7
CO[C@]1(N)NC[C@]1(C)N=O	64.2 ± 0.7	15.1 ± 0.7
CC(C#N)(CN)N=O.CO	64.5 ± 0.7	15.7 ± 0.7  (loss of methanol)

---

CSC1(C)CCON1
CC1=NOCC1.CS	47.1 ± 0.6	5.6 ± 0.6  (loss of methanethiol)
C=C1CCON1.CS	51.2 ± 0.6	23.9 ± 0.6  (loss of methanethiol)
C=CC(C)(NO)SC	85.3 ± 0.6	11.3 ± 0.6
CSCC1CCON1	88.8 ± 0.6	1.6 ± 0.6

---

C=CC(CF)CCC
C=CC(=C)CCC.F	62.8 ± 0.6	7.6 ± 0.6  (loss of hydrogen fluoride)
C=C.CC/C=C/CF	77.8 ± 0.6	25.2 ± 0.6  (loss of ethylene)
C[C@H]1CCC[C@@H]1CF	93.5 ± 0.6	-17.2 ± 0.6
C[C@H]1CC[C@@H](CF)C1	103.3 ± 0.6	-17.2 ± 0.6

---

FC1=CSCN1.O=C1NCCS1
O[C@]1([C@H]2SCN=C2F)NCCS1	31.7 ± 0.9	-10.6 ± 0.8  (addition)
OC1(N2CSC=C2F)NCCS1	34.2 ± 0.8	8.9 ± 0.8  (addition)

---

CCC(S)SN.C[Si]1(N)C=C1
C.CCC(SN)S[Si]1(N)C=C1	51.4 ± 0.8	-16.9 ± 0.9
C=C[Si@](C)(N)[C@@](S)(CC)SN	51.7 ± 0.8	-44.4 ± 0.8
C=C[Si@](C)(N)CC[C@H](S)SN	54.2 ± 0.8	-42.1 ± 0.8